Loss of acetic acid, calculated (electronic energies, gas phase; products apart; closed-shell steps only; ±1.8 kJ/mol)

(barrier, reaction energy; kJ/mol)
CCC(CC)C(=O)OC(C)=O → CC(=O)O.CCC(=C=O)CC: 181, 110
C=C[C@@H](OC(C)=O)[C@H](C)O → C=C/C=C(/C)O.CC(=O)O: 219, 27
CCC(=C=O)OC(C)=O → CC(=O)O.CC=C=C=O: 248, 66
CC(C)(N)CC(C)(O)O → CC(=O)O.CC(C)(C)N: 366, 2